Calculated barriers (gas phase, no zero-point energy; closed-shell steps only)

CC(C)(N)[CH2:1][CH:2](N=N)[F:3] → CC(C)(N)/[CH:1]=[CH:2]/N=N.[FH:3] (loss of hydrogen fluoride): broken C1–H4, C2–F3; formed F3–H4; barrier 2.75 ± 0.03 eV

CC(C)(N)C[CH:1](F)N=[NH:2] → CC(C)(N)C/[C:1](F)=N\[NH2:2] ([1,3] hydrogen shift): broken C1–H3; formed N2–H3; barrier 2.85 ± 0.03 eV

C[C:1](C)([NH2:2])[CH2:3]C(F)N=N → C[C:1](C)=[CH:3]C(F)N=N.[NH3:2] (loss of ammonia): broken C1–N2, C3–H4; formed N2–H4; barrier 3.03 ± 0.03 eV

C[C:1](CC(F)N=N)([CH3:2])[NH2:3] → C[C:1](CC(F)N=N)=[NH:3].[CH4:2] (loss of methane): broken C1–C2, N3–H4; formed C2–H4; barrier 3.69 ± 0.09 eV

C[C:1](C)([NH2:2])[CH2:3]C(F)N=N → C[C:1](C)=[NH:2].N=NC(F)[CH3:3] (fragmentation): broken C1–C3, N2–H4; formed C3–H4; barrier 3.80 ± 0.03 eV

C[C:1](C)(N)[CH2:2][CH:3](N=N)[F:4] → C[C:1](C)(N)[CH:3](N=N)[CH2:2][F:4] (rearrangement): broken C1–C2, C3–F4; formed C1–C3, C2–F4; barrier 4.02 ± 0.03 eV